[R]CCC(=O)O (loss of water): computed barriers against R (gas phase, no zero-point energy; products apart; closed-shell steps only; lowest routes found; machine-learned potential)

R = oxiranyl: O=C(O)CCC1CO1 → O.O=C=CCC1CO1

| R | barrier (kJ/mol) | reaction energy (kJ/mol) |
|---|---|---|
| trifluoromethoxy | 334 ± 3 | 160 ± 3 |
| cyanomethyl | 334 ± 2 | 165 ± 2 |
| 2-oxopropyl | 335 ± 2 | 162 ± 2 |
| silyl | 330 ± 2 | 160 ± 2 |
| methoxymethyl | 333 ± 1 | 162 ± 1 |
| dimethylamino | 334 ± 2 | 156 ± 2 |
| methoxy | 333 ± 1 | 157 ± 1 |
| dihydroxyboryl | 340 ± 2 | 158 ± 2 |
| 4-fluorophenyl | 332 ± 4 | 161 ± 4 |
| isopropyl | 329 ± 1 | 157 ± 1 |
| trimethylsilyl | 326 ± 3 | 158 ± 3 |
| phenyl | 333 ± 2 | 163 ± 2 |
| dimethylphosphino | 328 ± 2 | 157 ± 2 |
| cyclopropyl | 335 ± 1 | 160 ± 1 |
| fluoromethyl | 335 ± 2 | 164 ± 2 |
| hydroxy | 326 ± 1 | 166 ± 1 |
| mercapto | 334 ± 2 | 165 ± 2 |
| aminomethyl | 333 ± 2 | 161 ± 2 |
| H | 331 ± 1 | 162 ± 1 |
| methoxycarbonyl | 334 ± 2 | 166 ± 2 |
| amino | 335 ± 2 | 164 ± 2 |
| propynyl | 334 ± 1 | 164 ± 1 |
| hydroxymethyl | 334 ± 1 | 161 ± 1 |
| methylthio | 332 ± 2 | 156 ± 2 |
| ethynyl | 335 ± 1 | 166 ± 1 |
| oxiranyl | 336 ± 1 | 163 ± 1 |
| 4-(trifluoromethyl)phenyl | 334 ± 4 | 164 ± 4 |
| 2-hydroxyethyl | 329 ± 1 | 157 ± 1 |
| acetyl | 337 ± 1 | 164 ± 1 |